Lowest calculated barriers found (gas phase, electronic energies; reactants and products apart; closed-shell steps only)

Reactant: C=CC(=C)C1(Br)CO1
Product: C=CC(=C)C(=O)CBr
Barrier: 41 ± 1 kcal/mol
Reaction energy: -23 ± 1 kcal/mol

Reactant: C=CC(=C)C1(Br)CO1
Product: BrC1(C2=CCC2)CO1
Barrier: 45 ± 1 kcal/mol
Reaction energy: 9 ± 1 kcal/mol

Reactant: C=CC(=C)C1(Br)CO1
Product: C=C1C(=O)CCC1Br
Barrier: 45 ± 1 kcal/mol
Reaction energy: -44 ± 1 kcal/mol

Reactant: C=CC(=C)C1(Br)CO1
Product: C=CC(=C)C(Br)C=O
Barrier: 53 ± 2 kcal/mol
Reaction energy: -19 ± 1 kcal/mol

---

Reactant: CNC1(NS)CNC1=O
Product: CNC1(CN)NSC1=O
Barrier: 40 ± 1 kcal/mol
Reaction energy: -2 ± 1 kcal/mol

Reactant: CNC1(NS)CNC1=O
Product: C=C(NC)NS.N=C=O
Barrier: 60 ± 1 kcal/mol
Reaction energy: 3 ± 1 kcal/mol

Reactant: CNC1(NS)CNC1=O
Product: CNC1(NS)CN=C1O
Barrier: 69 ± 1 kcal/mol
Reaction energy: 18 ± 1 kcal/mol

---

Reactant: CCC(=S)CO.OP1COCO1
Product: CC.OCC(=S)OP1COCO1
Barrier: 82 ± 1 kcal/mol
Reaction energy: 1 ± 1 kcal/mol

---

Reactant: C=C(O[SiH3])SC=N
Product: C#N.CC(=S)O[SiH3]
Barrier: 25 ± 1 kcal/mol
Reaction energy: -6 ± 1 kcal/mol

Reactant: C=C(O[SiH3])SC=N
Product: N=CCC(=S)O[SiH3]
Barrier: 48 ± 1 kcal/mol
Reaction energy: -12 ± 1 kcal/mol

Reactant: C=C(O[SiH3])SC=N
Product: C#N.C=C(S)O[SiH3]
Barrier: 62 ± 1 kcal/mol
Reaction energy: 11 ± 1 kcal/mol

Reactant: C=C(O[SiH3])SC=N
Product: C#CO[SiH3].NC=S
Barrier: 73 ± 1 kcal/mol
Reaction energy: 35 ± 1 kcal/mol